Partners for C#C: lowest calculated barriers found (electronic energies, gas phase; reactants and products apart; closed-shell steps only; ±0.5 kcal/mol)

| partner | products | barrier (kcal/mol) | reaction energy (kcal/mol) |
|---|---|---|---|
| methylborane | C=CBC | 0 | -52 |
| formaldehyde oxide | C1=COOC1 | 2 | -79 |
| dimethylborane | C=CB(C)C | 7 | -49 |
| ozone | C1=COOO1 | 8 | -62 |
| nitrone | CN1CC=CO1 | 14 | -46 |
| cyclopentadiene | C1=C[C@H]2C=C[C@@H]1C2 | 22 | -33 |
| 1-methoxybutadiene | COC1C=CCC=C1 | 25 | -56 |
| 2-methoxybutadiene | COC1=CCC=CC1 | 26 | -60 |
| vinyl alcohol | C=CCC=O | 27 | -46 |
| furan | C1=C[C@H]2C=C[C@@H]1O2 | 28 | -13 |
| dimethylamine | [CH-]=C[NH+](C)C | 29 | 23 |
| nitric acid | C=CO[N+](=O)[O-] | 30 | -29 |
| pyrrole | C1=C[C@H]2C=C[C@@H]1N2 | 31 | -5 |
| imidazole | C1=C[C@@H]2N=C[C@H]1N2 | 31 | -7 |
| acetic acid | C=COC(C)=O | 31 | -29 |
| formic acid | C=COC=O | 33 | -26 |
| pyridine | C1=C[C@H]2C=C[C@@H]1C=N2 | 34 | -14 |
| phenol | C=CC1C=CC=CC1=O | 35 | -19 |
| boron trifluoride | F/C=C\B(F)F | 36 | 1 |
| aniline | C=CC1C=CC=CC1=N | 39 | -10 |
| hydrogen chloride | C=CCl | 47 | -31 |
| ethanol | C=COCC | 47 | -35 |
| hydrogen fluoride | C=CF | 51 | -27 |
| silane | C=C[SiH3] | 52 | -44 |
| water | C=CO | 54 | -30 |
| hydrogen cyanide | C1=CN=C1 | 70 | 22 |
| methyl vinyl ether | C=C/C=C\OC | 73 | -41 |
| hydrazine | N.[C-]1=C[NH2+]1 | 78 | 19 |
| trimethylamine | C#CC.CNC | 89 | -9 |
| phosphine | C#CP.[H][H] | 99 | 6 |